Isomers, calculated energies in kcal/mol (electronic energies, gas phase; best shapes found; from a machine-learned potential)

isomer,energy
C#CC/C(CSP=N)=N\C,0
C#C/C=C(\CSPN)N=C,4 ± 1
C#C/C=C1\CSPNN1C,15 ± 1
C=C1C=C=CSPNN1C,17 ± 1

isomer,energy
N#[N+]c1cccc([SiH3])c1,0
N#[N+]C1=C[C@@H]2[SiH2][C@@H]2C=C1,29 ± 1
N#[N+]/C=C1\C=CC=C1[SiH3],34 ± 1
N#[N+]C1=CC([SiH3])C=C=C1,74 ± 1

isomer,energy
C=C(S)C(=O)C(=S)OC,0
COC(=S)CC(S)=C=O,1 ± 1
COC1(S)C=C(S)C1=O,14 ± 1
COC1(S)CC(=S)C1=O,16 ± 1
CO[C@@]12CC(=S)[C@]1(O)S2,26 ± 1

isomer,energy
C=C(CC#N)C1=CC1,0
C=C(C)C1(C#N)C=C1,3 ± 1
C=C(CC#N)C1C=C1,5 ± 1
C=C1CC(=N)C12C=C2,24 ± 1
C=C1C=C(N)C12C=C2,26 ± 1

isomer,energy
CC1=CCC=N[N+]12[BH2-]S2,0
CC1=CCC=N[BH2-][N+]1=S,1 ± 1
CC12C=CCN1[N+]21[BH2-]S1,15 ± 1
C=C1C2CC2N[N+]12[BH2-]S2,19 ± 1
C/C(=C/CC#[NH+])N1[BH2-]S1,31 ± 2

isomer,energy
[SiH3]c1c[nH]cc1CCl,0
N=CC1=CC([SiH3])(Cl)C1,42 ± 1
[SiH3][C@@]1(Cl)C[C@]12C=NC2,57 ± 1
[SiH3][C@@]1(Cl)C[C@@]12C=NC2,57 ± 1
[SiH3][C@@]1(Cl)CC2=CN[C@@H]21,82 ± 1

isomer,energy
C=C=C(C)[C@@H]1C=CC[C@@H]1C=O,0
C=C=C(C)[C@@H]1C[C@H]2C[C@@H]1C2=O,7 ± 1
C=C=C(C)C(C=C)CC=C=O,17 ± 1
C=C=C(C)C(C=C=O)CC=C,18 ± 1

isomer,energy
CCC(C)(CBr)C(C)=S,0
CCC(Br)(CC)C(C)=S,0
C=C(S)C(C)(CC)CBr,4 ± 1
C[C@H]1[C@](C)(CBr)[C@]1(C)S,9 ± 1
CC[C@@]1(CBr)C[C@@]1(C)S,9 ± 1

isomer,energy
CC1CNC(C)(C)C1=O,0
C=C(C)C(=O)C(C)CN,13 ± 1
C=C1C[C@@]1(O)[C@@H](C)CN,48 ± 1

isomer,energy
C=C1C[C@@H](C=O)[C@H](CO)S1,0
C=C1CC(CO)=C(CO)S1,9 ± 1
OCC1=C(CO)[C@@H]2C[C@@H]2S1,17 ± 1
CC1=[S+][C-](CO)C2(CO2)C1,52 ± 1
C=C1CC(CO)C(C[O-])=[S+]1,57 ± 1